Substituent effects on [R]C(O)C(=O)CO ([1,3] hydrogen shift), calculated (electronic energies, gas phase; closed-shell steps only; lowest routes found; ±0.5 kcal/mol)

R = propargyl: C#CCC(O)C(=O)CO → C#CC/C(O)=C(\O)CO

| R | barrier (kcal/mol) | reaction energy (kcal/mol) |
|---|---|---|
| acetyl | 62 | 3 |
| carboxy | 63 | 4 |
| methoxycarbonyl | 66 | 1 |
| cyano | 68 | 7 |
| dimethylphosphino | 69 | 12 |
| formyl | 70 | 2 |
| ethynyl | 71 | 6 |
| trifluoromethyl | 71 | 12 |
| fluoromethyl | 72 | 10 |
| difluoromethyl | 72 | 10 |
| hydroxymethyl | 72 | 11 |
| mercapto | 74 | 10 |
| cyclopropyl | 74 | 12 |
| vinyl | 74 | 7 |
| isopropenyl | 74 | 8 |
| chloromethyl | 74 | 10 |
| tert-butyl | 74 | 14 |
| cyclobutyl | 75 | 13 |
| cyanomethyl | 75 | 10 |
| isopropyl | 75 | 13 |
| 2-oxopropyl | 75 | 10 |
| aminomethyl | 75 | 10 |
| propargyl | 76 | 10 |
| methoxymethyl | 79 | 11 |
| 2-hydroxyethyl | 79 | 10 |
| hydroxy | 81 | 10 |